Retro-[2+2] cycloaddition: 12 computed examples (gas phase, electronic energies; products apart, ions in contact; closed-shell steps only)

reaction energy, barrier in kcal/mol
- O=C1OC(Cl)S1 → O=C=S.O=CCl: -13.1 ± 0.4, 30.9 ± 0.4
- C/[O+]=C/C1CCC1 → C=C.C=C/C=[O+]/C: 17.6 ± 0.3, 37.3 ± 0.3
- CC1(N)CCN1Br → C=C(C)N.C=NBr: 14.6 ± 0.5, 38.8 ± 0.5
- C[C@H]1NO[C@H]1CN → CC=N.NCC=O: -31.8 ± 0.5, 39.4 ± 2.1
- CCC1(CN)NC(=O)O1 → CCC(=O)CN.N=C=O: 7.8 ± 0.6, 40.6 ± 0.6
- O=C=C=C1N[C@H](O)[C@@H]1F → N=C=C=C=O.O/C=C\F: 15.5 ± 0.6, 44.5 ± 0.7
- Cl[C@H]1O[C@H]2CN12 → C1=NC1.O=CCl: 4.7 ± 0.4, 49.8 ± 0.4
- OCC1C=NC1 → C#N.C=CCO: -0.7 ± 0.4, 50.6 ± 2.0
- C/C=C/[C@]1(C)SC[C@H]1N → C/C=C/C(C)=S.C=CN: 18.5 ± 0.6, 53.3 ± 2.1
- O=C1NC/C1=N/CO → C=C=NCO.N=C=O: 15.8 ± 0.6, 65.3 ± 0.6
- C=C(C)C1(C)CPC1 → C=C(C)C(=C)C.C=P: 26.6 ± 0.6, 66.1 ± 2.1
- NC(=O)C1=CCO1 → C#CC(N)=O.C=O: 24.9 ± 0.5, 72.8 ± 0.6